N#CC/C=C/[N+](=O)[O-] with 6 partners: lowest calculated barriers found (gas phase, electronic energies; relative to separate molecules; from a machine-learned potential)

- diazomethane → N#CC[C@H]1CN=N[C@@H]1[N+](=O)[O-] (barrier 32 ± 3 kJ/mol, reaction energy -146 ± 3 kJ/mol)
- methylborane → CBO/[N+]([O-])=C\CCC#N (barrier 38 ± 3 kJ/mol, reaction energy -219 ± 3 kJ/mol)
- hydrogen bromide → N#CCC(Br)/C=[N+](/[O-])O (barrier 54 ± 3 kJ/mol, reaction energy -29 ± 3 kJ/mol)
- hydrogen fluoride → N#CCC(F)/C=[N+](/[O-])O (barrier 113 ± 3 kJ/mol, reaction energy 3 ± 3 kJ/mol)
- methanethiol → CSON(O)/C=C/CC#N (barrier 136 ± 9 kJ/mol, reaction energy 33 ± 3 kJ/mol)
- water → N#CCC(O)C[N+](=O)[O-] (barrier 190 ± 3 kJ/mol, reaction energy -72 ± 3 kJ/mol)